Isomers by computed energy, kcal/mol (gas phase, electronic energies; best shapes found; machine-learned potential, ±0.6 kcal/mol)

isomer,energy
CC(=O)OC(F)CCl,0.0
C[C@@]1(Cl)OC[C@H](F)O1,11.3
C=C(O)OC(F)CCl,27.2